Computed reactions and their energies (gas phase, no zero-point energy; products apart; closed-shell steps only; ±2 kJ/mol)

reaction, reaction energy (kJ/mol)
CP(C)/C=C/CS(C)=O>>[CH2-][S+](O)C/C=C/P(C)C,116
CP(C)/C=C/CS(C)=O>>CP(C)C1CC1S(C)=O,15
CP(C)/C=C/CS(C)=O>>CP(C)C/C=C/S(C)=O,2
CP(C)/C=C/CS(C)=O>>CP(C)CC1[CH-][S+](C)O1,232
CC/C=C/CB(O)O>>C=CC(CC)B(O)O,21
CC/C=C/CB(O)O>>CCC1CCB(O)O1,-29
CC/C=C/CB(O)O>>C=C/C=C\C.OBO,134
O=C(/C=C/CCl)OO>>OOC1=CC(CCl)O1,183
O=C(/C=C/CCl)OO>>OO/C(O)=C/C=C/Cl,99
O=C(/C=C/CCl)OO>>OO/C(O)=C\C=C/Cl,98
CC(C)(C)C/C=C/B(O)O>>C=C(C)C.C=CCB(O)O,95
CC(C)(C)C/C=C/B(O)O>>CC(C)(C)CCC1OB1O,137
CC(C)(C)C/C=C/B(O)O>>C.C=C(C)C/C=C/B(O)O,89
CC(C)(C)C/C=C/B(O)O>>CC(C)(C)C/C=C/OBO,75
FC/C=C/CCCl>>C=C/C=C/CF.Cl,62
FC/C=C/CCCl>>C=C/C=C/CCl.F,35
FC/C=C/CCCl>>C=C=CCCCl.F,95
FC/C=C/CCCl>>FCC[C@H]1C[C@@H]1Cl,30
FC/C=C/CCCl>>C=C/C=C\CCl.F,41
CS/C=C\CC(=O)O>>C=CCSC.O=C=O,-14
CS/C=C\CC(=O)O>>C.O=C(O)/C=C/C=S,63
CS/C=C\CC(=O)O>>CS/C=C\C=C(O)O,85
CS/C=C\CC(=O)O>>CS/C=C\C=C=O.O,142
CS/C=C\CC(=O)O>>C/C=C\SC.O=C=O,-22